Calculated reaction path (electronic energies, gas phase; ±0.018 eV)

N[C@@]12C[C@@H]1[C@H]2Cl → NC1(Cl)C=CC1

12
reactant, positions in Å
N -1.16 -0.56 -1.20
C -0.17 -0.31 -0.22
C -0.34 -0.41 1.26
C 0.09 0.89 0.65
C 1.14 0.37 -0.26
Cl 2.65 -0.37 0.35
H -1.12 -1.53 -1.51
H -1.03 0.03 -2.01
H -1.37 -0.45 1.60
H 0.37 -0.98 1.84
H -0.36 1.86 0.68
H 1.37 0.95 -1.15

12
transition state, 0.61 eV above the reactant
N -0.68 -1.53 -0.62
C -0.11 -0.42 -0.19
C 0.63 -0.14 1.08
C -0.17 1.12 0.82
C -0.27 0.95 -0.56
Cl 1.59 1.38 -1.80
H -0.49 -2.40 -0.17
H -1.25 -1.52 -1.45
H 0.37 -0.76 1.94
H 1.70 -0.03 0.94
H -0.60 1.84 1.50
H -0.92 1.40 -1.29

12
product, -0.83 eV relative to the reactant
N -0.62 -1.43 -0.64
C 0.13 -0.25 -0.44
C 0.59 0.02 1.02
C -0.28 1.26 0.92
C -0.64 1.04 -0.35
Cl 1.54 -0.11 -1.62
H -0.04 -2.25 -0.53
H -1.02 -1.46 -1.56
H 0.26 -0.74 1.73
H 1.66 0.20 1.13
H -0.52 2.03 1.63
H -1.26 1.55 -1.07

Bond lengths, start to saddle to product (Å; atoms in order): C2–C4 1.50, 1.84, 2.07; C5–Cl6 1.80, 2.27, 2.77; C2–Cl6 2.88, 2.95, 1.84